NCCN=C=O with 6 partners: lowest calculated barriers found (electronic energies, gas phase; relative to separate molecules; closed-shell steps only; machine-learned potential)

| partner | products | barrier (kcal/mol) | reaction energy (kcal/mol) |
|---|---|---|---|
| ozone | O=C=NCCNOOO | 22.0 ± 2.1 | -16.7 ± 0.6 |
| ethanol | CCOC(=O)NCCN | 31.1 ± 0.6 | -26.5 ± 0.6 |
| silane | NCCN([SiH3])C=O | 31.5 ± 0.5 | -31.9 ± 0.5 |
| methanethiol | CS/C(O)=N\CCN | 42.3 ± 0.6 | -4.5 ± 0.6 |
| hydrogen cyanide | N=CC(=O)/N=C/CN | 46.0 ± 0.6 | 5.7 ± 0.6 |
| trimethylphosphine | CP(C)CC(=O)NCCN | 68.0 ± 0.7 | -18.9 ± 0.7 |